Computed reactions, easiest found (electronic energies, gas phase; reactants and products apart; machine-learned potential, ±0.03 eV)

product, barrier, reaction energy (eV)

# C/C(=C/Cl)OC=O
CC(=O)C(Cl)C=O	2.21	-0.04  ([1,3] shift of a group)
C/C(O)=C/Cl.[C-]#[O+]	2.52	0.09  (loss of carbon monoxide)
CC1=COC(Cl)O1	2.69	0.31
C=C=CCl.O=CO	2.84	1.27  (loss of formic acid)
C/C=C/Cl.O=C=O	3.44	-0.86  (loss of carbon dioxide)
# C/C(F)=C/C=C(\O)C(C)C
CC(F)/C=C\C(=O)C(C)C	1.56	-0.21  ([1,5] hydrogen shift)
C/C(F)=C/CC(=O)C(C)C	2.73	-0.27  ([1,3] hydrogen shift)
CC(C)=C=C/C=C(/C)F.O	3.74	1.20  (loss of water)
C/C(F)=C/C=C=O.CCC	4.10	0.88
C/C(F)=C/C#CC(C)C.O	4.53	1.28  (loss of water)
# CC1=NCC=C1.N=C/C(Cl)=C\N
CC1=NC[C@@H]2[C@H]1NC=C(Cl)[C@H]2N	1.39	-0.97  ([4+2] cycloaddition)
CC1=NCCC1C(Cl)(C=N)C=N	1.96	-0.46  (addition)